Computed reactions, easiest found (gas phase, no zero-point energy; ±0.7 kcal/mol)

Reactions of COCC(Br)(N=O)C(C)=O

| product | barrier (kcal/mol) | reaction energy (kcal/mol) |
|---|---|---|
| COC/C(Br)=N\OC(C)=O | 41.2 | -20.2 |
| CO[C@H](Br)[C@@H](N=O)C(C)=O | 61.4 | -4.5 |
| C=C(O)C(Br)(COC)N=O | 71.7 | 11.9 |